Calculated reactions (electronic energies, gas phase; relative to separate molecules; closed-shell steps only)

reactant: CCP(CC)[OH:3].O=C/[N:1]=[C:2]1\CS1
product: CCP(CC)[O:3][C:2]1([NH:1]C=O)CS1
bonds: broken O3–H4; formed N1–H4, C2–O3
barrier: 146 ± 4 kJ/mol
reaction energy: -116 ± 4 kJ/mol

reactant: C(/N=[C:2]1\CS1)=[O:1].CCP(O)C[CH3:3]
product: CCP(O)C[CH2:3][C:2]1(/N=C\[OH:1])CS1
bonds: broken C3–H4; formed O1–H4, C2–C3
barrier: 182 ± 4 kJ/mol
reaction energy: -120 ± 4 kJ/mol

reactant: C(/N=[C:2]1\CS1)=[O:1].CCP(O)C[CH3:3]
product: CCP(O)C[CH2:3][O:1]/C=N\[CH:2]1CS1
bonds: broken C3–H4; formed O1–C3, C2–H4
barrier: 240 ± 4 kJ/mol
reaction energy: -51 ± 4 kJ/mol


reactant: C1C[C@H:1]2[C@@H](O1)[NH:2]2.CP(Cl)C[CH3:3]
product: CP(Cl)C[CH2:3][C@H:1]1CCO[C@H]1[NH2:2]
bonds: broken C1–N2, C3–H4; formed C1–C3, N2–H4
barrier: 369 ± 9 kJ/mol
reaction energy: -154 ± 3 kJ/mol